Calculated start, saddle point and product (gas phase, electronic energies; ±0.5 kcal/mol)

CNC(N)(O)CF → C/N=C(\N)CF.O (loss of water)

Start (Å)
C 1.010 -1.399 1.022
N 1.008 -0.151 0.264
C -0.287 0.305 -0.151
N -1.046 -0.770 -0.730
O -0.932 0.899 0.983
C -0.069 1.372 -1.209
F -1.299 1.959 -1.507
H 2.017 -1.571 1.394
H 0.323 -1.391 1.874
H 0.753 -2.222 0.361
H 1.415 0.582 0.829
H -1.421 -1.356 0.004
H -1.832 -0.387 -1.239
H -1.717 1.355 0.668
H 0.328 0.929 -2.118
H 0.590 2.148 -0.829

Saddle point (Å), 40.0 kcal/mol above the start
C 0.841 -1.475 0.990
N 0.901 -0.274 0.173
C -0.183 0.050 -0.526
N -1.190 -0.781 -0.741
O -0.321 1.408 1.296
C -0.103 1.259 -1.408
F -1.367 1.573 -1.869
H 1.783 -1.580 1.514
H 0.037 -1.400 1.727
H 0.701 -2.353 0.360
H 1.046 0.583 0.765
H -1.367 -1.517 -0.080
H -1.977 -0.409 -1.244
H -0.770 2.115 1.763
H 0.514 1.020 -2.277
H 0.298 2.081 -0.828

Product (Å), -3.2 kcal/mol from the start
C 0.452 -1.546 1.094
N 0.311 -0.233 0.489
C -0.489 -0.144 -0.503
N -1.209 -1.158 -1.066
O 1.183 2.359 1.299
C -0.591 1.177 -1.219
F -1.827 1.280 -1.845
H 1.170 -1.493 1.907
H -0.496 -1.901 1.511
H 0.804 -2.288 0.371
H 1.023 1.416 1.112
H -1.345 -2.000 -0.537
H -1.969 -0.884 -1.665
H 2.125 2.483 1.178
H 0.173 1.238 -1.994
H -0.472 1.994 -0.516

Changing bonds at start, saddle and product (Å; atoms numbered as listed): N2–H11 1.01, 1.05, 1.90; C3–O5 1.43, 2.28, 3.51; O5–H11 2.37, 1.68, 0.97


COCSSCCN → COC=S.NCCS

Start (Å)
C 2.243 0.916 -0.368
S 0.926 2.118 0.013
S -0.156 1.129 1.418
C -1.316 0.148 0.411
O 1.825 -0.235 -1.029
C 1.429 -0.000 -2.366
C -2.214 -0.652 1.340
N -1.458 -1.728 1.973
H 2.692 0.603 0.569
H 2.965 1.486 -0.965
H -0.743 -0.520 -0.228
H -1.900 0.841 -0.191
H 2.239 0.470 -2.931
H 0.547 0.641 -2.411
H 1.200 -0.968 -2.799
H -3.004 -1.101 0.739
H -2.693 0.035 2.048
H -2.045 -2.245 2.614
H -0.690 -1.351 2.514

Saddle point (Å), 66.7 kcal/mol above the start
C 1.060 1.778 -0.979
S 0.098 3.242 -1.155
S 0.778 0.282 1.788
C -0.663 -0.483 1.021
O 0.612 0.641 -1.647
C 0.773 0.744 -3.049
C -1.384 -1.353 2.049
N -0.575 -2.514 2.397
H 1.013 1.548 0.121
H 2.114 1.989 -1.193
H -0.334 -1.099 0.187
H -1.335 0.296 0.664
H 1.824 0.901 -3.308
H 0.177 1.568 -3.447
H 0.431 -0.193 -3.478
H -2.304 -1.708 1.583
H -1.670 -0.731 2.905
H -1.060 -3.095 3.067
H 0.295 -2.226 2.827

Product (Å), 9.5 kcal/mol from the start
C 1.232 1.576 -1.491
S 0.339 2.921 -1.655
S 1.328 0.194 1.841
C -0.166 -0.362 0.970
O 1.177 0.473 -2.223
C 0.243 0.449 -3.308
C -1.207 -0.973 1.889
N -0.663 -2.154 2.545
H 0.787 1.286 2.393
H 1.975 1.452 -0.710
H 0.185 -1.109 0.259
H -0.579 0.478 0.414
H 0.513 1.202 -4.044
H -0.761 0.651 -2.944
H 0.316 -0.549 -3.725
H -2.058 -1.283 1.280
H -1.565 -0.202 2.582
H -1.359 -2.584 3.139
H 0.111 -1.881 3.139

Changing bonds at start, saddle and product (Å; atoms numbered as listed): C1–H9 1.09, 1.13, 3.92; S2–S3 2.03, 4.23, 4.54; S3–H9 3.02, 2.11, 1.34